Loss of water, calculated barrier and reaction energy (electronic energies, gas phase; products apart; closed-shell steps only)

barrier, reaction energy in kcal/mol
C[C@H]1CC[C@](C)(O)N1 | CC1=NC(C)CC1.O | 46.5 ± 0.6 | +6.8 ± 0.6
ON1SNCC1F | FC1=NSNC1.O | 46.8 ± 2.1 | -27.8 ± 0.5
O[C@H]1CC[C@@H]2SC=CC2=N1 | C1=Nc2ccsc2CC1.O | 47.0 ± 0.7 | +0.5 ± 0.7
C=CCCN(O)C(C)S | C=CC/C=N/C(C)S.O | 59.2 ± 0.6 | -24.1 ± 0.6
C/C=C(/CC)SCN(C)O | C/C=C(/CC)S/C=N/C.O | 62.6 ± 0.7 | -26.4 ± 0.7
C[C@](O)(F)[C@]1(O)N[C@H]1[SiH3] | C[C@](O)(F)C1=N[C@H]1[SiH3].O | 67.0 ± 0.6 | +26.7 ± 0.6
CC(CC(O)O)C(C)(C)O | CC(C)=C(C)CC(O)O.O | 67.2 ± 0.4 | +17.8 ± 0.4
CC(C#CCO)CO | C=C(C)C#CCO.O | 68.9 ± 0.3 | +9.4 ± 0.3
COC1(O)CN=C(N)C1 | COC1=CC(N)=NC1.O | 69.3 ± 0.6 | +12.4 ± 0.6
N[C@H]1C[SiH2]C[C@]1(O)C=O | NC1C[SiH2]C=C1C=O.O | 71.7 ± 0.6 | +14.8 ± 0.6
CC[C@]1(OC(=N)O)C[C@H]1O | CC[C@]1(OC#N)C[C@H]1O.O | 73.6 ± 0.7 | +28.4 ± 0.7
CC(CC(O)O)C(C)(C)O | CC(/C=C/O)C(C)(C)O.O | 74.1 ± 0.4 | +22.2 ± 0.4
CC(O)(Cl)CCC=N | C=C(Cl)CCC=N.O | 77.5 ± 0.6 | +19.9 ± 0.6
C=CO[C@H](O)[C@@H](O)[C@@H](N)Cl | C=CO/C(O)=C\C(N)Cl.O | 82.3 ± 0.7 | +17.8 ± 0.7
C=C1N(O)COC(=O)C1(C)F | C=C1N=COC(=O)C1(C)F.O | 94.0 ± 0.8 | -33.0 ± 0.8